Calculated reaction energies (electronic energies, gas phase; relative to the pair in contact; products in contact; machine-learned potential, ±2 kJ/mol)

**C=C(C)CN=C=S.[Br-]**
  C=C(C)CBr.N#C[S-]   energy change +22 kJ/mol  (substitution at carbon)

---

**CP(C)CN=C=S.[BH4-]**
  B.CP(C)C/N=C/[S-]   energy change +27 kJ/mol  (hydrogen transfer between molecules)
  B.CP(C)C.N#C[S-]   energy change -56 kJ/mol

---

**S=C=NCCl.[F-]**
  F/C([S-])=N\CCl   energy change -61 kJ/mol  (addition)
  FCCl.N#C[S-]   energy change -90 kJ/mol  (substitution at carbon)